[R]CN=C=S with cyanide (addition): computed barriers for 5 substituents R (electronic energies, gas phase; relative to the pair in contact; lowest routes found; ±3 kJ/mol)

R = chloromethyl: S=C=NCCCl.[C-]#N → N#CN([C-]=S)CCCl

barrier, reaction energy (kJ/mol)
R = chloro, 149, +80
R = isopropyl, 180, +117
R = hydroxy, 196, +124
R = chloromethyl, 179, +126
R = trifluoromethoxy, 133, +75